Calculated start, saddle point and product (gas phase, no zero-point energy; machine-learned potential, ±0.6 kcal/mol)

CC(Cl)CNCCCl → C=CCNCCCl.Cl (loss of hydrogen chloride)

19
reactant, positions in Å
C 2.243 1.016 -1.005
C 1.812 0.635 0.393
Cl 2.632 -0.904 0.871
C 0.312 0.454 0.558
N -0.193 -0.551 -0.358
C -1.621 -0.590 -0.580
C -2.507 -1.103 0.547
Cl -2.709 0.077 1.877
H 1.786 1.969 -1.274
H 1.919 0.263 -1.716
H 3.324 1.120 -1.057
H 2.161 1.364 1.121
H -0.165 1.407 0.310
H 0.097 0.251 1.610
H 0.164 -1.462 -0.103
H -1.955 0.407 -0.872
H -1.802 -1.250 -1.433
H -3.507 -1.312 0.176
H -2.094 -2.007 0.990

19
transition state, 53.9 kcal/mol above the reactant
C 2.295 0.832 -1.028
C 1.734 0.825 0.250
Cl 2.343 -1.777 0.497
C 0.302 0.575 0.531
N -0.311 -0.185 -0.533
C -1.760 -0.233 -0.546
C -2.452 -0.894 0.639
Cl -2.549 0.183 2.069
H 1.613 0.802 -1.866
H 2.507 -0.332 -0.740
H 3.265 1.291 -1.151
H 2.367 1.034 1.104
H -0.145 1.581 0.564
H 0.201 0.154 1.531
H 0.091 -1.117 -0.502
H -2.151 0.779 -0.669
H -2.048 -0.797 -1.435
H -3.479 -1.146 0.388
H -1.925 -1.790 0.956

19
product, 18.1 kcal/mol relative to the reactant
C 2.331 0.891 -1.011
C 1.713 1.118 0.149
Cl 2.211 -2.425 0.416
C 0.287 0.771 0.458
N -0.338 0.008 -0.608
C -1.782 -0.100 -0.563
C -2.401 -0.897 0.578
Cl -2.470 0.012 2.119
H 1.802 0.446 -1.842
H 2.439 -1.193 0.125
H 3.365 1.172 -1.151
H 2.260 1.584 0.962
H -0.280 1.696 0.589
H 0.257 0.269 1.433
H 0.075 -0.915 -0.657
H -2.209 0.904 -0.572
H -2.097 -0.591 -1.487
H -3.429 -1.162 0.343
H -1.834 -1.804 0.776

Bond lengths, start to saddle to product (Å; atoms in order): C1–H10 1.09, 1.22, 2.38; C2–Cl3 1.81, 2.68, 3.59; Cl3–H10 2.93, 1.91, 1.29